Computed reactions, easiest found (electronic energies, gas phase; products apart; closed-shell steps only; from a machine-learned potential)

**CSC(C)(C)SCN**
- CSC(C)C.NC=S: energy change 21 ± 2 kJ/mol, barrier 284 ± 9 kJ/mol
- C=S.CC(C)SCN: energy change 112 ± 2 kJ/mol, barrier 296 ± 9 kJ/mol
- CC(C)=S.CSCN: energy change 74 ± 2 kJ/mol, barrier 309 ± 2 kJ/mol
- CSSC(C)(C)CN: energy change -38 ± 2 kJ/mol, barrier 314 ± 9 kJ/mol

* * *

**C=C=C=C(C)C(C)=O**
- C=C(C#CC)C(C)=O: energy change -31 ± 1 kJ/mol, barrier 268 ± 1 kJ/mol
- C=C=C=C(C)C(=C)O: energy change 44 ± 1 kJ/mol, barrier 289 ± 2 kJ/mol
- CC#CC1(C)CC1=O: energy change 82 ± 1 kJ/mol, barrier 317 ± 2 kJ/mol
- C=C(C)C#CC.[C-]#[O+]: energy change -6 ± 1 kJ/mol, barrier 317 ± 1 kJ/mol